Calculated barriers (gas phase, no zero-point energy)

product, barrier (kJ/mol)

From C=C(C)C(O)(CCl)OC
C=C(C)C(=O)CCl.CO	189 ± 3  (loss of methanol)
C=C(C)/C(O)=C\Cl.CO	307 ± 3  (loss of methanol)
C=C(C)C(=O)OC.CCl	311 ± 3  (loss of chloromethane)
C=CC.COC(=O)CCl	352 ± 3  (loss of propene)
C[C@H]1CCO[C@]1(O)CCl	420 ± 3

From COC(C)(O)CO
CC(=O)CO.CO	176 ± 1  (loss of methanol)
C=C(O)CO.CO	266 ± 1  (loss of methanol)
COCC(C)=O.O	278 ± 1  (loss of water)
C/C(O)=C/O.CO	288 ± 1  (loss of methanol)
CO/C(C)=C/O.O	303 ± 1  (loss of water)

From COC(O)CCl
CO.O=CCCl	191 ± 2  (loss of methanol)
COC(Cl)CO	264 ± 2
COCC(O)Cl	269 ± 2
CO/C=C/Cl.O	296 ± 2  (loss of water)
C=C(O)OC.Cl	299 ± 2  (loss of hydrogen chloride)
COC(=O)CCl.[H][H]	348 ± 2  (loss of hydrogen)
C.O=C(O)CCl	449 ± 2  (loss of methane)